Computed reactions and their energies (gas phase, electronic energies; reactants and products apart; closed-shell steps only)

# C1B2SC12.N#COCS
  C=[B-](C=S)N=C=[O+]CS   ΔE = -1.40 ± 0.03 eV

---

# CCCC(CO)SS
  CCCC(CO)[SH]=S   ΔE = 0.76 ± 0.02 eV
  CC/C=C/CO.SS   ΔE = 1.14 ± 0.02 eV
  C=C(CCC)SS.O   ΔE = 0.50 ± 0.02 eV
  C=O.CCCCSS   ΔE = 0.90 ± 0.02 eV

---

# O=CC1(Cl)C=C=C1N=O
  O=CC1(Cl)C=C1C#[N+][O-]   ΔE = -1.84 ± 0.09 eV
  C#C/C(N=O)=C(/Cl)C=O   ΔE = -2.01 ± 0.09 eV

---

# CC#CC(=O)Br.Oc1nnon1
  C/C(=C\C(=O)Br)n1onnc1=O   ΔE = -1.36 ± 0.04 eV
  C/C=C(\C(=O)Br)n1onnc1=O   ΔE = -1.04 ± 0.04 eV
  CC#CC(=O)Br.O=c1nno[nH]1   ΔE = 0.40 ± 0.04 eV
  CC#CC(O)(Br)Oc1nnon1   ΔE = 0.08 ± 0.04 eV
  CC1=C(C(=O)Br)N2ON1N=C2O   ΔE = 0.55 ± 0.04 eV
  C/C(=C\C(=O)Br)Oc1nnon1   ΔE = -1.29 ± 0.04 eV
  C/C=C(/Oc1nnon1)C(=O)Br   ΔE = -1.08 ± 0.04 eV

---

# CC1(O)C=NO1.OC/C=N/O
  CC(=O)/C=N\O.[O-]/[NH+]=C/CO   ΔE = -0.19 ± 0.03 eV
  C[C@]1(O[C@@H](CO)NO)C=NO1   ΔE = -0.24 ± 0.03 eV

---

# CP/C(C#N)=N\N=S
  C/P=C(C#N)/N=N\S   ΔE = -0.21 ± 0.02 eV
  N#CC1=NN(S)CP1   ΔE = -0.82 ± 0.02 eV